Easiest reactions found, calculated (electronic energies, gas phase; reactants and products apart; from a machine-learned potential)

Start: CO[C@@H](C)[C@](N)(S)[SiH2]C
  CO[C@@H](C)[C@]([NH3+])([S-])[SiH2]C   energy change 63 ± 3 kJ/mol, activation energy 122 ± 3 kJ/mol  ([1,3] hydrogen shift)
  CO[C@@H](C)[C@H](N)[Si@@H](C)S   energy change -106 ± 3 kJ/mol, activation energy 143 ± 3 kJ/mol
Start: C#Cc1nson(N=O)s1.CC1(OP)CS1
  C#Cc1nson(POC2(C)CS2)s1.N=O   energy change -42 ± 5 kJ/mol, activation energy 188 ± 5 kJ/mol
  C[C@@]1(OP2C[C@H]2c2nson(N=O)s2)CS1   energy change -212 ± 5 kJ/mol, activation energy 223 ± 10 kJ/mol
  CC1(OP)CC=C(c2nson(N=O)s2)S1   energy change -249 ± 5 kJ/mol, activation energy 241 ± 10 kJ/mol
Start: C=C(N)C=C=C([SiH3])Cl
  NC1=C/C(=C(\[SiH3])Cl)C1   energy change -33 ± 2 kJ/mol, activation energy 132 ± 2 kJ/mol  (ring closure (ring of 4))
  NC1=C/C(=C(/[SiH3])Cl)C1   energy change -36 ± 2 kJ/mol, activation energy 136 ± 2 kJ/mol  (ring closure (ring of 4))
  N/C(=C/C#C[SiH3])CCl   energy change -40 ± 2 kJ/mol, activation energy 179 ± 2 kJ/mol  ([1,5] shift of a group)
  C/C(N)=C\C1=C(Cl)[SiH2]1   energy change -17 ± 2 kJ/mol, activation energy 186 ± 2 kJ/mol
  CC(=N)C=C=C([SiH3])Cl   energy change -10 ± 2 kJ/mol, activation energy 276 ± 2 kJ/mol  ([1,3] hydrogen shift)
  C#CC([SiH3])Cl.C=C=N   energy change 166 ± 2 kJ/mol, activation energy 291 ± 2 kJ/mol
Start: CC[C@@H](C)[C@@](C)(O)Cl
  CCC(C)C(C)=O.Cl   energy change 31 ± 2 kJ/mol, activation energy 130 ± 2 kJ/mol  (loss of hydrogen chloride)
  CC/C(C)=C(/C)O.Cl   energy change 78 ± 2 kJ/mol, activation energy 155 ± 2 kJ/mol  (loss of hydrogen chloride)
  C=C(Cl)C(C)CC.O   energy change 71 ± 2 kJ/mol, activation energy 323 ± 2 kJ/mol  (loss of water)
  CC/C(C)=C(\C)Cl.O   energy change 64 ± 2 kJ/mol, activation energy 324 ± 2 kJ/mol  (loss of water)
Start: O[C@@]12N[C@@H]1CC(=S)S2
  NC1CC(=S)SC1=O   energy change -116 ± 2 kJ/mol, activation energy 172 ± 2 kJ/mol
  OC1=NC1CC(=S)S   energy change 87 ± 2 kJ/mol, activation energy 200 ± 3 kJ/mol
  O=C1NC1CC(=S)S   energy change 54 ± 2 kJ/mol, activation energy 216 ± 2 kJ/mol
  NC1(O)C=CC(=S)S1   energy change -77 ± 2 kJ/mol, activation energy 236 ± 2 kJ/mol
  OC1=NCCC(=S)S1   energy change -95 ± 2 kJ/mol, activation energy 258 ± 2 kJ/mol
  C=C(S)SC1(O)C=N1   energy change 155 ± 2 kJ/mol, activation energy 261 ± 2 kJ/mol
  O[C@@]12N[C@@H]1C=C(S)S2   energy change 27 ± 2 kJ/mol, activation energy 264 ± 2 kJ/mol  ([1,3] hydrogen shift)
  O=C1NCCC(=S)S1   energy change -143 ± 2 kJ/mol, activation energy 316 ± 2 kJ/mol
Start: CC(=N/C(=O)F)/N=N/S
  C/C(=N/C(=O)F)NN=S   energy change -26 ± 3 kJ/mol, activation energy 118 ± 3 kJ/mol  ([1,3] hydrogen shift)
  C/C(N=C=O)=N/N(F)S   energy change 168 ± 3 kJ/mol, activation energy 200 ± 3 kJ/mol  ([1,5] shift of a group)